[R]NC(=S)NCF ([1,3] hydrogen shift): computed barriers for 5 substituents R (electronic energies, gas phase; lowest routes found; ±3 kJ/mol)

R = 2-oxopropyl: CC(=O)CNC(=S)NCF → CC(=O)CN/C(S)=N\CF

| R | barrier (kJ/mol) | reaction energy (kJ/mol) |
|---|---|---|
| 2-oxopropyl | 172 | 78 |
| trimethylsilyl | 158 | 66 |
| formyl | 204 | 89 |
| acetyl | 194 | 80 |
| H | 160 | 60 |